Computed reactions and barriers (gas phase, no zero-point energy; products apart; closed-shell steps only)

reactant: C[N:2]([CH2:1]c1ccc(F)cc1)[N:3]=O
product: C/[N:2]=[CH:1]/c1ccc(F)cc1.O=[NH:3]
bonds: broken C1-H4, N2-N3; formed N3-H4
barrier: 56.5 ± 0.8 kcal/mol
reaction energy: +27.7 ± 2.2 kcal/mol

reactant: C[N:2]([CH2:1][c:4]1ccc(F)cc1)[N:3]=O
product: C[N:2]=[CH2:1].O=[N:3][c:4]1ccc(F)cc1
bonds: broken C1-C4, N2-N3; formed N3-C4
barrier: 78.5 ± 0.8 kcal/mol
reaction energy: +29.8 ± 0.8 kcal/mol

reactant: O=N[N:2]([CH2:1]c1ccc(F)c[cH:4]1)[CH3:3]
product: FC1=C[CH2:4]C(=[CH2:1])C=C1.O=N[N:2]=[CH2:3]
bonds: broken C1-N2, C3-H5; formed C4-H5
barrier: 79.8 ± 0.9 kcal/mol
reaction energy: +62.9 ± 0.9 kcal/mol